Isomers, calculated energies in kcal/mol (gas phase, no zero-point energy; best shapes found; machine-learned potential)

| isomer | energy |
|---|---|
| CC(=N)C(=O)C(C)(C)CBr | 0.0 |
| CC(=N)C1(Br)OCC1(C)C | 18.0 ± 0.7 |
| C=C(N)C1(Br)OCC1(C)C | 21.0 ± 0.7 |

---

| isomer | energy |
|---|---|
| C=CCC(=O)CC(=O)CC=O | 0.0 |
| O=C1C=C(C2CO2)OCCC1 | 18.1 ± 0.5 |
| C=CCC(=O)CC(=O)C1CO1 | 21.6 ± 0.4 |
| C=CC[C@@]1(O)CC(=O)[C@]12CO2 | 34.0 ± 0.5 |

---

| isomer | energy |
|---|---|
| C=C/C=N\CC(=O)F | 0.0 |
| CC1=CN=CC(F)O1 | 0.2 ± 0.6 |
| C=C1C=NCC(F)O1 | 2.6 ± 0.6 |
| C=C(F)/C=N\CC=O | 19.3 ± 0.6 |
| C=C(O)/C=N\C=C\F | 23.1 ± 0.6 |
| C#C/C=N\CC(O)F | 29.9 ± 0.6 |
| C=C1[CH-][NH+]=CC(F)O1 | 30.3 ± 0.6 |

---

| isomer | energy |
|---|---|
| CC(C=O)C=C=CF | 0.0 |
| CC1C=C=C(F)OC1 | 15.3 ± 0.6 |
| C=CCOC=C=CF | 18.7 ± 0.6 |
| C[C@@H]1CO[C@H]1C#CF | 33.9 ± 0.6 |

---

| isomer | energy |
|---|---|
| CCCN=C=C=NSC=N | 0.0 |
| CC/C=N\[C]/C=N\SC=N | 0.1 ± 0.7 |
| CCC1N=C1[C]NSC=N | 27.1 ± 0.7 |

---

| isomer | energy |
|---|---|
| N[C@@H](Cl)[C@@H](O)NS | 0.0 |
| N[C@@H](Cl)[C@H](S)NO | 22.6 ± 0.5 |
| N[C@@H](Cl)[C@H]([S-])[NH2+]O | 34.5 ± 0.5 |

---

| isomer | energy |
|---|---|
| CC#CN(C=O)[C@@H]1C[C@H]1Cl | 0.0 |
| C[C@H]1[C]N(C=O)[C@@H]2C[C@]12Cl | 1.2 ± 0.7 |
| C[C@@H]1[C]N(C=O)[C@H]2[C@H](Cl)[C@H]21 | 1.9 ± 0.7 |

---

| isomer | energy |
|---|---|
| CC#Cc1cc(=O)cc(C)o1 | 0.0 |
| CC#CC(=O)CC(=O)C#CC | 36.9 ± 0.5 |
| C=C=C1OC(C#CC)CC1=O | 41.7 ± 0.5 |
| C=C(C#CC)OC(C)=C=C=O | 48.2 ± 0.5 |
| C=C=C=C(O)CC(=O)C#CC | 54.1 ± 0.5 |
| CC1=C=C2CC(=O)C1=C(C)O2 | 109.5 ± 0.5 |

---

| isomer | energy |
|---|---|
| C/C(C#N)=C(/C)C(C)Br | 0.0 |
| CN=C=C=C(C)C(C)Br | 44.8 ± 0.6 |
| C=C(C#CNC)C(C)Br | 46.6 ± 0.7 |
| C=N[C]/C=C(/C)C(C)Br | 50.8 ± 0.6 |

---

| isomer | energy |
|---|---|
| ON1CC2=CCCSC21 | 0.0 |
| C=C/C=C1/CN(O)C1S | 12.4 ± 0.6 |
| ON1C=C(/C=C\CS)C1 | 18.0 ± 0.6 |
| ON1C=C(CCC=S)C1 | 20.7 ± 0.6 |
| O[N-]CC1=CCC[S+]=C1 | 21.7 ± 2.1 |